Calculated reaction energies (gas phase, no zero-point energy; closed-shell steps only; ±0.03 eV)

reaction, reaction energy (eV)
CC1=CC(=O)C[Si](C)(C)N1N -> CC1=CC(=O)CN1[Si](C)(C)N | -1.80
CC1=CC(=O)C[Si](C)(C)N1N -> CC1=[N+]([NH-])[Si](C)(C)CC(=O)C1 | 0.78